Calculated reactions, lowest barriers found (electronic energies, gas phase; relative to separate molecules; products in contact; machine-learned potential)

# CC1=CNN/C1=C/N

| product | reaction energy (kJ/mol) | barrier (kJ/mol) | kind |
|---|---|---|---|
| C/C(=C/[NH-])C(=N)C=[NH2+] | 37 ± 9 | 144 ± 3 | ring opening |
| CC1[C]NN/C1=C/N | 127 ± 2 | 260 ± 2 | [1,2] hydrogen shift |

# BrOC1=C2CC21.FC1=C(Cl)CN1

| product | reaction energy (kJ/mol) | barrier (kJ/mol) | kind |
|---|---|---|---|
| FC1=C(Cl)CN1C1CC=C1OBr | -297 ± 4 | 62 ± 9 |  |

# COC=C=O.P

| product | reaction energy (kJ/mol) | barrier (kJ/mol) | kind |
|---|---|---|---|
| COC(P)C=O | -140 ± 2 | 106 ± 2 | addition |

# CS(=O)(=O)C=C=O.O=COO

| product | reaction energy (kJ/mol) | barrier (kJ/mol) | kind |
|---|---|---|---|
| CS1(=O)=CC(=O)OC(OO)O1 | 51 ± 3 | 85 ± 3 | [4+2] cycloaddition |
| CS(=O)(O)=CC(=O)C(=O)OO | 33 ± 3 | 187 ± 3 | addition |
| C=S(=O)(C=C=O)OC(O)OO | 195 ± 3 | 214 ± 3 | addition |

# C=C/C=C/OC.O=C=CC1CO1

| product | reaction energy (kJ/mol) | barrier (kJ/mol) | kind |
|---|---|---|---|
| CO[C@@H]1C=CCC(=O)[C@@H]1[C@@H]1CO1 | -177 ± 2 | 118 ± 2 | [4+2] cycloaddition |
| C/C=C\[C@@H](OC)[C@@]1(C=C=O)CO1 | -91 ± 2 | 216 ± 2 | addition |
| COC/C=C\CC1(C=C=O)CO1 | -75 ± 2 | 258 ± 2 | addition |

# CC(=O)CC(C)[OH2+]

| product | reaction energy (kJ/mol) | barrier (kJ/mol) | kind |
|---|---|---|---|
| CC1=[O+]C(C)C1.O | -17 ± 1 | 48 ± 1 | loss of water |

# C=CCC=C=O.CC(=O)O

| product | reaction energy (kJ/mol) | barrier (kJ/mol) | kind |
|---|---|---|---|
| C=CC/C=C(\O)OC(C)=O | -44 ± 2 | 36 ± 2 | addition |
| C=CCCC(=O)OC(C)=O | -111 ± 2 | 55 ± 2 | addition |
| C=CC/C=C(\O)OC(=C)O | 68 ± 2 | 157 ± 2 | addition |
| C=C(O)OCCCC=C=O | 43 ± 2 | 211 ± 2 | addition |
| C=C/C=C/C(=O)C(C)(O)O | -42 ± 2 | 219 ± 2 | addition |
| CC(=O)OCCCC=C=O | -66 ± 2 | 229 ± 2 | addition |

# [NH2+]=C1C=CC(=CC2CC2)C=C1

| product | reaction energy (kJ/mol) | barrier (kJ/mol) | kind |
|---|---|---|---|
| [NH2+]=C1C=CC2(C=C1)[C@@H]1CC[C@@H]12 | 66 ± 3 | 192 ± 9 |  |
| [NH2+]=C1C=CC(=C2CCC2)C=C1 | -4 ± 3 | 205 ± 9 |  |
| Nc1ccc(CC2[CH+]C2)cc1 | 280 ± 9 | 301 ± 3 | [1,3] hydrogen shift |
| [NH2+]=C1C=C=C(CC2CC2)C=C1 | 286 ± 9 | 379 ± 3 | [1,3] hydrogen shift |

# Br.CN(C)/C=C/C1CCC1

| product | reaction energy (kJ/mol) | barrier (kJ/mol) | kind |
|---|---|---|---|
| CN(C)C(Br)CC1CCC1 | -100 ± 3 | -2 ± 3 | addition |
| CN(C)CC(Br)C1CCC1 | -71 ± 3 | 137 ± 3 | addition |

# N#CCC=C=O.c1ccncc1

| product | reaction energy (kJ/mol) | barrier (kJ/mol) | kind |
|---|---|---|---|
| N#CC[C@@H]1C(=O)[C@@H]2C=C[C@H]1N=C2 | -56 ± 4 | 154 ± 4 | [4+2] cycloaddition |
| N#CC[C@@H]1C(=O)[C@H]2C=C[C@@H]1C=N2 | -53 ± 4 | 160 ± 4 | [4+2] cycloaddition |
| N#C/C=C\C(=O)C1C=CC=NC1 | 23 ± 4 | 225 ± 4 | addition |
| O=C=CC=C=NC1CC=CC=N1 | 147 ± 4 | 250 ± 4 | addition |

# C=CC(=C)C.CN(C)/C=C/Br

| product | reaction energy (kJ/mol) | barrier (kJ/mol) | kind |
|---|---|---|---|
| CC1=CC[C@@H](Br)[C@H](N(C)C)C1 | -171 ± 3 | 91 ± 3 | [4+2] cycloaddition |
| CN(C)[C@@H]1C[C@@]2(C)C[C@H]2[C@H]1Br | -135 ± 3 | 230 ± 3 |  |
| C=CC(C)C/C(Br)=C\N(C)C | -69 ± 3 | 370 ± 3 | addition |

# CC(=O)C/C=C/N(C)C.O=[O+][O-]

| product | reaction energy (kJ/mol) | barrier (kJ/mol) | kind |
|---|---|---|---|
| CC(=O)C[C@@H]1OOO[C@H]1N(C)C | -235 ± 4 | -13 ± 4 | [3+2] cycloaddition |